Calculated start, saddle point and product (electronic energies, gas phase; from a machine-learned potential, ±3 kJ/mol)

C/N=C(/CCl)Cc1ccco1 → C=N[C@@]1(CCl)C[C@@]12CC=CO2

21
reactant, positions in Å
C -1.119 -0.352 -0.122
C -0.649 -0.347 1.322
N -0.358 0.669 2.027
C -0.461 2.002 1.465
C 0.031 -0.229 -1.057
C 0.492 0.765 -1.857
C 1.678 0.262 -2.485
C 1.847 -0.995 -2.015
O 0.854 -1.316 -1.140
C -0.429 -1.687 1.959
Cl -1.966 -2.603 2.059
H -1.657 -1.278 -0.318
H -1.805 0.471 -0.305
H -1.199 2.103 0.667
H 0.512 2.287 1.062
H -0.709 2.696 2.263
H 0.041 1.732 -1.986
H 2.312 0.767 -3.191
H 2.580 -1.759 -2.193
H -0.058 -1.556 2.969
H 0.252 -2.295 1.368

21
transition state, 224 kJ/mol above the reactant
C -1.492 -0.435 -0.180
C -0.733 -0.327 1.114
N -0.281 0.784 1.667
C -0.419 1.967 1.065
C -0.212 -0.299 -0.891
C 0.493 0.910 -1.222
C 1.807 0.397 -1.667
C 1.782 -0.935 -1.550
O 0.560 -1.399 -1.114
C -0.307 -1.602 1.760
Cl -1.725 -2.612 2.223
H -1.979 -1.397 -0.304
H -2.176 0.385 -0.381
H -1.229 2.168 0.362
H 0.487 1.586 -0.166
H -0.046 2.824 1.609
H -0.024 1.638 -1.844
H 2.643 0.984 -2.003
H 2.513 -1.698 -1.744
H 0.241 -1.379 2.667
H 0.288 -2.224 1.095

21
product, 118 kJ/mol relative to the reactant
C -1.311 -0.310 -0.557
C -0.504 -0.257 0.727
N -0.448 0.915 1.560
C -1.517 1.585 1.687
C 0.177 -0.198 -0.611
C 0.935 1.035 -1.079
C 2.193 0.405 -1.617
C 2.071 -0.917 -1.554
O 0.886 -1.363 -1.028
C -0.370 -1.517 1.521
Cl -1.873 -1.857 2.437
H -1.745 -1.265 -0.814
H -1.884 0.558 -0.855
H -2.447 1.327 1.178
H 1.122 1.718 -0.250
H -1.513 2.451 2.339
H 0.389 1.580 -1.851
H 3.045 0.935 -2.005
H 2.747 -1.697 -1.859
H 0.428 -1.424 2.251
H -0.190 -2.370 0.876

Changing bonds at start, saddle and product (Å; atoms numbered as listed): C4–H15 1.09, 1.58, 3.28; C2–C5 2.48, 2.07, 1.50; C6–H15 3.29, 1.25, 1.09